Calculated reaction energies (gas phase, electronic energies; ±2 kJ/mol)

C[C@:1]1(S)[NH:2][C@@H:3]2C[N:4]12>>C/[C:1](S)=[N:4]\C[CH:3]=[NH:2]
broken C1-N2, C3-N4
reaction energy -138 kJ/mol

C[C@]1([SH:1])N[C@@H]2C[N:2]21>>CC1([S-:1])NC2C[NH+:2]21
broken S1-H3; formed N2-H3
reaction energy +59 kJ/mol